Computed activation energies (gas phase, no zero-point energy; relative to the pair in contact; machine-learned potential, ±1.8 kJ/mol)

From C#CCCCCl.C=[NH2+]

| product | barrier (kJ/mol) |
|---|---|
| NC[C+]1CCC(Cl)C1 | 104 |
| ClCCCC1=C[NH2+]C1 | 120 |
| C=[NH+]/C=C/CCCCl | 151 |
| C#CCC(C[NH3+])CCl | 242 |

From C=[NH2+].OCCCl

| product | barrier (kJ/mol) |
|---|---|
| [NH3+]COCCCl | 86 |
| C[NH2+]C(O)CCl | 129 |
| Cl.[NH2+]=CCCO | 339 |

From C=[NH2+].[SiH3]CCCl

| product | barrier (kJ/mol) |
|---|---|
| C[NH2+][SiH2]CCCl | 74 |
| C=[NH+][SiH2]CCCl.[H][H] | 176 |
| [NH3+]C[SiH2]CCCl | 187 |